[1,3] hydrogen shift: 15 computed examples (gas phase, electronic energies; closed-shell steps only)

(barrier, reaction energy; kcal/mol)
CC(/C=C(\N)O)N(C)CO → CC(/C=C(\[NH3+])[O-])N(C)CO: 39.5 ± 0.7, 17.2 ± 0.7
CC(=O)N[C@@H]1[C@H]2[C@H](CC(=O)O)[C@@H]12 → C/C(O)=N\[C@@H]1[C@H]2[C@H](CC(=O)O)[C@@H]12: 43.7 ± 0.8, 9.5 ± 0.8
CC(N)(CN(N)P)OC(=O)F → CC(N)(CN([NH3+])[PH-])OC(=O)F: 50.6 ± 0.8, 39.5 ± 0.8
CCS/C=C(/O)CC → CCSCC(=O)CC: 55.5 ± 0.6, -9.9 ± 0.6
CCC([SiH2]O)C(C)=S → C=C(S)C(CC)[SiH2]O: 63.6 ± 0.6, 7.8 ± 0.6
O=[N+]([O-])[C@H]1[C@@H]2C[C@@H]21 → [O-]/[N+](O)=C1/[C@H]2C[C@@H]12: 65.3 ± 0.5, 28.4 ± 0.5
N=C=C1NC(N)(Cl)/C1=C\O → N=C=C1N[C@@](N)(Cl)[C@@H]1C=O: 67.3 ± 0.7, -4.3 ± 0.7
CC(=O)N[C@@H]1[C@@H]2[C@H]1[C@H]2C(F)(F)F → C=C(O)N[C@@H]1[C@@H]2[C@H]1[C@H]2C(F)(F)F: 67.9 ± 0.8, 24.7 ± 0.8
CC(=O)[C@@H]1[C@@H]2C[C@@H]21 → C/C(O)=C1/[C@H]2C[C@@H]12: 70.1 ± 0.3, 17.7 ± 0.3
CC1=C=C(C)OC(=O)C1 → CC1=C=C(C)OC(O)=C1: 70.7 ± 0.4, 11.8 ± 0.4
CS(=O)(=O)[C@H]1[C@@H]2[C@@H](CCO)[C@@H]21 → CS(=O)(O)=C1C2C(CCO)C12: 70.9 ± 0.8, 57.3 ± 0.8
O=CC(O)=C=S → O=CC(=O)C=S: 71.5 ± 2.1, -0.3 ± 0.4
C=C(N)[C@@](F)(NC)[C@@H]1O[C@H]1C → C=C(N)[C@@](F)([NH2+]C)[C-]1O[C@H]1C: 76.6 ± 0.8, 62.5 ± 0.8
CCC1(Br)N/C(=N/O)CC1=O → CCC1(Br)N/C(=N/O)C=C1O: 78.7 ± 0.8, 7.4 ± 0.8
N#CC(Br)C(=O)C=N → N#CC(Br)C(O)=C=N: 83.3 ± 2.1, 20.6 ± 0.6